Computed reactions, easiest found (gas phase, electronic energies; products apart; closed-shell steps only)

Start: C[C@@H]1C[C@@H](N)[C@H](C)C1=O

| product | reaction energy (kJ/mol) | barrier (kJ/mol) | kind |
|---|---|---|---|
| C/C=C(/O)C(C)CC=N | +108 ± 3 | 227 ± 3 |  |
| CC1=CCC(C)C1=O.N | +34 ± 3 | 237 ± 3 | loss of ammonia |
| C[C@@H]1C=C[C@H](C)C1=O.N | +65 ± 3 | 313 ± 3 | loss of ammonia |
| C[C@@H]1C[C@H]2N[C@]1(O)[C@H]2C | +112 ± 3 | 319 ± 3 |  |
| CC1=C(O)[C@@H](C)[C@H](N)C1 | +44 ± 3 | 329 ± 3 | [1,3] hydrogen shift |
| CCC(N)CC(C)=C=O | +105 ± 3 | 340 ± 3 |  |
| CCC[C@H]1NC(=O)[C@H]1C | +28 ± 3 | 415 ± 3 |  |
| CC(C)C(=O)C(C)C=N | +56 ± 3 | 423 ± 3 |  |


Start: C[C@@H](O)[C@@H](C)CPCO

| product | reaction energy (kJ/mol) | barrier (kJ/mol) | kind |
|---|---|---|---|
| C=PC[C@H](C)[C@@H](C)O.O | +40 ± 3 | 232 ± 3 | loss of water |
| C/C=C(\C)CPCO.O | +50 ± 3 | 300 ± 3 | loss of water |
| C.CC(C=O)CPCO | +55 ± 3 | 374 ± 3 | loss of methane |
| CC=O.CCCPCO | +62 ± 3 | 380 ± 3 | loss of acetaldehyde |


Start: C/C(SS)=C(/CF)CS

| product | reaction energy (kJ/mol) | barrier (kJ/mol) | kind |
|---|---|---|---|
| C=C(CS)C1(C)SS1.F | +29 ± 3 | 183 ± 3 | loss of hydrogen fluoride |
| CC(=S)/C(=C/F)CS.S | +82 ± 3 | 218 ± 3 | loss of hydrogen sulfide |
| C=C(CF)C(=C)SS.S | +88 ± 3 | 223 ± 3 | loss of hydrogen sulfide |
| CC1S(=S)C1(CF)CS | +34 ± 3 | 229 ± 9 |  |
| CC1(C(CF)CS)SS1 | -14 ± 3 | 237 ± 3 |  |
| C[C@@H](SS)[C@@]1(CF)CS1 | -13 ± 3 | 241 ± 3 |  |
| C=C(CF)C(C)(S)SS | +7 ± 3 | 246 ± 9 | [1,3] shift of a group |
| CC(=S)/C(=C\S)CF.S | +74 ± 3 | 253 ± 3 | loss of hydrogen sulfide |


Start: C=C(F)C(N)CC

| product | reaction energy (kJ/mol) | barrier (kJ/mol) | kind |
|---|---|---|---|
| C/C(F)=C/N.C=C | +94 ± 2 | 246 ± 2 | loss of ethylene |
| C#CC(N)CC.F | +115 ± 2 | 304 ± 2 | loss of hydrogen fluoride |
| C=C(F)/C=C/C.N | +47 ± 2 | 317 ± 2 | loss of ammonia |
| C=C=C(N)CC.F | +98 ± 2 | 326 ± 2 | loss of hydrogen fluoride |
| CC[C@@H]1N[C@@]1(C)F | +24 ± 2 | 327 ± 2 |  |
| CC[C@@H]1N[C@]1(C)F | +24 ± 2 | 330 ± 2 |  |
| C=C(F)C=N.CC | +74 ± 2 | 442 ± 2 | loss of ethane |